Calculated reactions, lowest barriers found (gas phase, no zero-point energy; relative to separate molecules; ±0.8 kcal/mol)

# C=P(C)(C)C.CO/C=C/C(C)=O

| product | barrier (kcal/mol) | reaction energy (kcal/mol) |
|---|---|---|
| COC1CP(C)(C)(C)C1C(C)=O | 12 | -11 |

* * *

# C=CC(C)=O.C=P(C)(C)C

| product | barrier (kcal/mol) | reaction energy (kcal/mol) |
|---|---|---|
| CC1=CCCP(C)(C)(C)O1 | 2 | -36 |
| C=CC(=C)OP(C)(C)(C)C | 10 | -15 |
| CC(=O)C1CP(C)(C)(C)C1 | 22 | -11 |
| C=CC1(C)OCP1(C)(C)C | 49 | 11 |

* * *

# CC(=O)/C=C\CO.O=[N+]([O-])O

| product | barrier (kcal/mol) | reaction energy (kcal/mol) |
|---|---|---|
| CC(=O)[C@@H]1ON(O)O[C@@H]1CO | 27 | -9 |

* * *

# C=CC(=O)CC(F)F.O=[N+]([O-])O

| product | barrier (kcal/mol) | reaction energy (kcal/mol) |
|---|---|---|
| O=[N+]([O-])OC/C=C(\O)CC(F)F | 12 | -9 |
| O=C(CC(F)F)C1CON(O)O1 | 27 | -7 |
| C=CC1(CC(F)F)OON(O)O1 | 58 | 56 |